Computed activation energies (electronic energies, gas phase; relative to separate molecules; closed-shell steps only; machine-learned potential)

reactant: CC[OH:3].ClC[S:1][CH3:2]
product: CC[O:3][CH3:2].ClC[SH:1]
bonds: broken S1–C2, O3–H4; formed S1–H4, C2–O3
barrier: 311 ± 2 kJ/mol

reactant: C[CH2:2][OH:3].ClCS[CH3:1]
product: C[CH2:2][CH2:1]SCCl.[OH2:3]
bonds: broken C1–H4, C2–O3; formed C1–C2, H4–O3
barrier: 399 ± 2 kJ/mol


reactant: C[SH:3].Cl[CH2:1][Cl:2]
product: C[S:3][CH2:1]Cl.[ClH:2]
bonds: broken C1–Cl2, S3–H4; formed C1–S3, Cl2–H4
barrier: 202 ± 2 kJ/mol

reactant: C[SH:2].Cl[CH2:1]Cl
product: C[S:2][CH:1](Cl)Cl.[H:3][H:4]
bonds: broken C1–H3, S2–H4; formed C1–S2, H3–H4
barrier: 368 ± 9 kJ/mol

reactant: Cl[CH2:1]Cl.[CH3:2][SH:3]
product: Cl[CH:1](Cl)[CH3:2].[SH2:3]
bonds: broken C1–H4, C2–S3; formed C1–C2, H4–S3
barrier: 432 ± 8 kJ/mol


reactant: C1C[C:3]2=[C:4](O1)P2.ON=[C:2]=C=[CH2:1]
product: O/N=[C:2](\C#[CH:1])[C@@:3]12CCO[C@@H:4]1P2
bonds: broken C1–H5; formed C2–C3, H5–C4
barrier: 41 ± 3 kJ/mol


reactant: ClC[CH2:1][Cl:2].O[NH2:3]
product: O[NH:3][CH2:1]CCl.[ClH:2]
bonds: broken C1–Cl2, N3–H4; formed C1–N3, Cl2–H4
barrier: 232 ± 2 kJ/mol